Loss of hydrogen fluoride: 4 computed examples (gas phase, electronic energies; products apart; closed-shell steps only)

(reaction energy; eV)
N[Si@H]1NC[C@@H]1[C@@]1(F)[BH2-][OH+]1>>F.N[Si@H]1NC[C@@H]1C1=[O+][BH2-]1  0.12 ± 0.03
FCC[SiH2]c1ccc(Cl)cc1>>C=C[SiH2]c1ccc(Cl)cc1.F  0.59 ± 0.03
FC(F)C[SiH3]>>F.F/C=C\[SiH3]  0.89 ± 0.02
FC(F)C[SiH3]>>F.FC1C[SiH2]1  1.62 ± 0.02